Calculated barriers (gas phase, electronic energies; closed-shell steps only; machine-learned potential)

CC(=O)N(CF)C(C)(C)C
→ C/C(O)=N\CF.C=C(C)C: activation energy 2.50 ± 0.03 eV
→ C/C(O)=N/CF.C=C(C)C: activation energy 2.74 ± 0.03 eV
→ C=C(O)N(CF)C(C)(C)C: activation energy 2.83 ± 0.03 eV  ([1,3] hydrogen shift)
→ C=C=O.CC(C)(C)NCF: activation energy 3.19 ± 0.03 eV  (loss of ketene)
→ C=NC(C)=O.CC(C)(C)F: activation energy 3.56 ± 0.03 eV
→ CC(=O)/N=C\F.CC(C)C: activation energy 3.96 ± 0.09 eV
→ CC(C)=NCF.CC(C)=O: activation energy 4.23 ± 0.03 eV  (loss of acetone)
→ CC(C)(C)/N=C\F.C[C]O: activation energy 4.43 ± 0.03 eV